Calculated reactions (electronic energies, gas phase; relative to separate molecules; closed-shell steps only; from a machine-learned potential)

reactant: C[CH:1]1C2=C(CNOC2)[CH2:2]1
product: C/[CH:1]=C1\CONCC1=[CH2:2]
bonds: broken C1–C2
barrier: 1.47 ± 0.03 eV

---

reactant: CCC(Cl)[NH2:1].CCO/N=[CH:2]/[Br:3]
product: CCO/N=[CH:2]/[NH:1]C(Cl)CC.[BrH:3]
bonds: broken N1–H4, C2–Br3; formed N1–C2, H4–Br3
barrier: 1.46 ± 0.04 eV

---

reactant: C1C[NH:3][N:1]2CC1O[CH2:2]2
product: C(C[NH2:3])C1C[N:1]=[CH:2]O1
bonds: broken N1–N3, C2–H4; formed N3–H4
barrier: 3.03 ± 0.02 eV

reactant: C1CC2OC[N:2](N1)[CH2:1]2
product: C1CC2OC[NH+:2](N1)[CH-:1]2
bonds: broken C1–H3; formed N2–H3
barrier: 3.68 ± 0.03 eV

reactant: C1C[CH:1]2[CH2:2]N(C[O:3]2)N1
product: C1C[CH:1]=[CH:2]N(C[OH:3])N1
bonds: broken C1–O3, C2–H4; formed O3–H4
barrier: 3.84 ± 0.03 eV

reactant: C1C[NH:3][N:2]2COC1[CH2:1]2
product: C1C[NH:3][C@H:1]2[C@@H]1OC[NH:2]2
bonds: broken C1–H4, N2–N3; formed C1–N3, N2–H4
barrier: 4.01 ± 0.09 eV

---

reactant: C[N:1]([CH3:2])[CH2:3]C#[C:4]CCN
product: C[N:1]=[CH2:2].NCC[CH:4]=C=[CH2:3]
bonds: broken N1–C3, C2–H5; formed C4–H5
barrier: 2.20 ± 0.03 eV

reactant: CN(C)C[C:1]#C[CH2:2][CH2:3]N
product: CN(C)C[C:1](=C=[CH2:2])[CH2:3]N
bonds: broken C2–C3; formed C1–C3
barrier: 2.96 ± 0.03 eV

---

reactant: BrCC1C[PH:4]O1.C[N:1]1C2[CH2:2][N:3]21
product: C[N:1](C1[CH:2]=[N:3]1)[PH2:4]1CC(CBr)O1
bonds: broken N1–N3, C2–H5; formed N1–P4, H5–P4
barrier: 0.75 ± 0.09 eV

---

reactant: C[C@@H:1]([F:2])[C@@H:3](C)C=S
product: C/[CH:1]=[C:3](\C)C=S.[FH:2]
bonds: broken C1–F2, C3–H4; formed F2–H4
barrier: 2.47 ± 0.02 eV

reactant: C[C@@H](C=S)[C@@H:2]([CH3:1])[F:3]
product: CC(C=S)[CH:2]=[CH2:1].[FH:3]
bonds: broken C1–H4, C2–F3; formed F3–H4
barrier: 2.70 ± 0.02 eV

reactant: C[C@H]([C@H](F)[CH3:1])[CH:2]=[S:3]
product: C[C@@H]1[C@H](F)[CH2:1][C@H:2]1[SH:3]
bonds: broken C1–H4; formed C1–C2, S3–H4
barrier: 3.18 ± 0.02 eV

---

reactant: C/C=[C:1]1\[CH2:2][CH:3]1[Cl:4]
product: C/C=[C:1](\[CH:3]=[CH2:2])[Cl:4]
bonds: broken C1–C2, C3–Cl4; formed C1–Cl4
barrier: 2.36 ± 0.02 eV

reactant: C(=C1/C[CH:2]1[Cl:3])/[CH3:1]
product: C(C1=[CH:2]C1)=[CH2:1].[ClH:3]
bonds: broken C1–H4, C2–Cl3; formed Cl3–H4
barrier: 2.85 ± 0.02 eV

reactant: C/C=C1\[CH2:1][CH:2]1[Cl:3]
product: CC=C1[CH:1]=[CH:2]1.[ClH:3]
bonds: broken C1–H4, C2–Cl3; formed Cl3–H4
barrier: 3.07 ± 0.02 eV

---

reactant: C#C[CH2:1]/C(=[S+]/C)[O:2][BH2-]C
product: C#C/[CH:1]=C(/SC)[OH+:2][BH2-]C
bonds: broken C1–H3; formed O2–H3
barrier: 2.82 ± 0.03 eV

reactant: C#CC/C([O:1][BH2-:4]C)=[S+:2]/[CH3:3]
product: C#CCC([O:1][CH3:3])=[S:2].C[BH2:4]
bonds: broken O1–B4, S2–C3; formed O1–C3
barrier: 2.90 ± 0.03 eV

reactant: C/[S+]=C(/[CH2:1][C:3]#[CH:4])[O:2][BH2-:5]C
product: CSc1[cH:1][cH:3][cH:4][o:2]1.C[BH2:5]
bonds: broken C1–H6, O2–B5; formed O2–C4, C3–H6
barrier: 3.09 ± 0.03 eV

---

reactant: CN[S:3][B:4](C)O.N[C:1]1=[N:2]N1
product: CN[S:3][C:1]1(N)N[N:2]1[B:4](C)O
bonds: broken S3–B4; formed C1–S3, N2–B4
barrier: 0.79 ± 0.03 eV

---

reactant: FC[C@H]1C[C@@:2]1(C=[CH2:1])[CH2:3][NH2:4]
product: FCC1C/[C:2]1=C\[CH3:1].[CH2:3]=[NH:4]
bonds: broken C2–C3, N4–H5; formed C1–H5
barrier: 2.63 ± 0.03 eV

reactant: NC[C@:2]1(C=[CH2:1])[CH2:3][C@@H:4]1CF
product: NC[C:2](=C/[CH3:1])/[CH:3]=[CH:4]/CF
bonds: broken C2–C4, C3–H5; formed C1–H5
barrier: 2.77 ± 0.03 eV

---

reactant: C[C@:1]1(N)[O:2][C@@H:3]1[F:4]
product: C[C:1](N)([CH:3]=[O:2])[F:4]
bonds: broken C1–O2, C3–F4; formed C1–F4
barrier: 0.71 ± 0.02 eV

reactant: C[C@@:1]1([NH2:2])[C@@H](F)[O:3]1
product: C[C:1](C(F)[OH:3])=[NH:2]
bonds: broken C1–O3, N2–H4; formed O3–H4
barrier: 0.77 ± 0.02 eV

reactant: N[C@:2]1([CH3:1])[C@@H](F)[O:3]1
product: N[C:2](C(F)[OH:3])=[CH2:1]
bonds: broken C1–H4, C2–O3; formed O3–H4
barrier: 1.41 ± 0.02 eV

reactant: C[C@:1]1([NH2:2])[O:3][C@@H:4]1F
product: C[C:1](=[O:3])[CH:4](F)[NH2:2]
bonds: broken C1–N2, O3–C4; formed N2–C4
barrier: 2.61 ± 0.02 eV

---

reactant: CC[C:1]1([NH:2][O:3]C#N)C[C:4]1=O
product: CC[C:1](C[C:4](=O)[O:3]C#N)=[NH:2]
bonds: broken C1–C4, N2–O3; formed O3–C4
barrier: 0.73 ± 0.03 eV